Computed reactions and barriers (electronic energies, gas phase; products apart; closed-shell steps only; from a machine-learned potential)

CC[C:1]1=C([OH:2])CCCS1>>CC[CH:1]1SCCCC1=[O:2]
broken O2–H3; formed C1–H3
barrier 66 ± 1 kcal/mol; ΔE -9 ± 1 kcal/mol

C1CSC([CH2:2][CH3:1])=C([OH:3])C1>>C1CSC(=[CH2:2])C(=[O:3])C1.[CH4:1]
broken C1–C2, O3–H4; formed C1–H4
barrier 66 ± 1 kcal/mol; ΔE 12 ± 1 kcal/mol

CCC1=C(O)C[CH2:1][CH2:2][S:3]1>>CC/C(=C(\O)C[CH:1]=[CH2:2])[SH:3]
broken C1–H4, C2–S3; formed S3–H4
barrier 76 ± 2 kcal/mol; ΔE 20 ± 1 kcal/mol

CCC1=[C:1](O)C[CH2:2][CH2:3][S:4]1>>CCC([CH:1](O)C[CH:2]=[CH2:3])=[S:4]
broken C2–H5, C3–S4; formed C1–H5
barrier 76 ± 1 kcal/mol; ΔE 20 ± 1 kcal/mol

CCC1=[C:1]([OH:2])[CH2:3]CCS1>>CCC1=[C:1]=[CH:3]CCS1.[OH2:2]
broken C1–O2, C3–H4; formed O2–H4
barrier 86 ± 1 kcal/mol; ΔE 50 ± 1 kcal/mol

CCC1=[C:1]([OH:2])[CH2:3]CCS1>>CCC(SCC[CH3:3])=[C:1]=[O:2]
broken C1–C3, O2–H4; formed C3–H4
barrier 94 ± 1 kcal/mol; ΔE 14 ± 1 kcal/mol

---

C=C1C/[C:1](=N/C=O)[N:2]1[CH3:3]>>C=C(C/[CH:1]=N/C=O)[N:2]=[CH2:3]
broken C1–N2, C3–H4; formed C1–H4
barrier 61 ± 1 kcal/mol; ΔE 10 ± 1 kcal/mol

CN1[C:2](=[CH2:1])C/[C:3]1=N/[CH:4]=O>>CN1[C@@:2]2([CH3:1])C[C@@:3]12N=[C:4]=O
broken C4–H5; formed C1–H5, C2–C3
barrier 64 ± 1 kcal/mol; ΔE 36 ± 1 kcal/mol

C=C1C/C(=N/C=[O:1])[N:2]1[CH3:3]>>C=C1CC(/N=C\[O:1][CH3:3])=[N:2]1
broken N2–C3; formed O1–C3
barrier 77 ± 1 kcal/mol; ΔE 24 ± 1 kcal/mol

CN1C(=[CH2:1])[CH2:2]/C1=N/C=O>>CN1C([CH3:1])=[CH:2]/C1=N/C=O
broken C2–H3; formed C1–H3
barrier 83 ± 1 kcal/mol; ΔE 15 ± 1 kcal/mol

C=C1C/C(=N/[CH:1]=O)[N:2]1[CH3:3]>>C=C1CC(N=[C:1]=O)=[N:2]1.[CH4:3]
broken C1–H4, N2–C3; formed C3–H4
barrier 85 ± 1 kcal/mol; ΔE 9 ± 1 kcal/mol

---

O=C=[C:1]=C1[S:2][CH:3]2[O:4][N:5]12>>O=C=[C:1]1/C(=[N:5]/[CH:3]=[O:4])[S:2]1
broken S2–C3, O4–N5; formed C1–S2
barrier 14 ± 2 kcal/mol; ΔE -53 ± 1 kcal/mol

O=C=C=C1S[CH:1]2O[N:2]12>>[O-]C#Cc1[s+][cH:1]o[n:2]1
broken C1–N2
barrier 25 ± 1 kcal/mol; ΔE -18 ± 1 kcal/mol